Computed reactions and barriers (electronic energies, gas phase; products apart; closed-shell steps only)

CCS[CH2:3][O:2]/C=[CH:1]/C>>CCS[CH2:3][CH:1](C)C=[O:2]
broken O2-C3; formed C1-C3
energy change -17 ± 1 kcal/mol   Ea = 64 ± 2 kcal/mol

C/C=C/OC[S:1][CH2:2][CH3:3]>>C/C=C/OC[SH:1].[CH2:2]=[CH2:3]
broken S1-C2, C3-H4; formed S1-H4
energy change +26 ± 1 kcal/mol   Ea = 75 ± 1 kcal/mol

C/[CH:1]=[CH:2]/OCS[CH2:3]C>>C[CH2:1][C@@H:2]1OCS[C@H:3]1C
broken C3-H4; formed C1-H4, C2-C3
energy change -21 ± 1 kcal/mol   Ea = 86 ± 1 kcal/mol

C/[CH:1]=[CH:2]/OCSC[CH3:3]>>C[CH:1]1[CH2:2]OCSC[CH2:3]1
broken C3-H4; formed C1-C3, C2-H4
energy change -15 ± 1 kcal/mol   Ea = 101 ± 1 kcal/mol

* * *

CCS[N:1](CC(C)C)[CH2:2][CH3:3]>>CCS[NH:1]CC(C)C.[CH2:2]=[CH2:3]
broken N1-C2, C3-H4; formed N1-H4
energy change +21 ± 1 kcal/mol   Ea = 74 ± 1 kcal/mol

CCS[N:1](CC)[CH2:2][CH:3](C)C>>CCS[NH:1]CC.C[C:3](C)=[CH2:2]
broken N1-C2, C3-H4; formed N1-H4
energy change +16 ± 1 kcal/mol   Ea = 80 ± 1 kcal/mol